Isomers by computed energy, eV (gas phase, no zero-point energy; best shapes found; machine-learned potential, ±0.03 eV)

| isomer | energy |
|---|---|
| OC1=NC2=C(CCC2)SC1 | 0.00 |
| O=C1CC2(S)CCCC2=N1 | 0.01 |
| OC1=N[C@@]23CCC[C@]2(C1)S3 | 0.13 |
| OC1=NC2(CCCC2=S)C1 | 1.04 |
| C=C(O)/N=C1/CCCC1=S | 1.45 |